Easiest reactions found, calculated (electronic energies, gas phase; products apart)

CC=C=C(Cl)CBr

| product | reaction energy (eV) | barrier (eV) |
|---|---|---|
| Br.C=C(Cl)C#CC | 0.72 ± 0.02 | 1.94 ± 0.02 |
| C=C(Cl)/C(Br)=C/C | -0.55 ± 0.02 | 1.95 ± 0.09 |
| C=CC#CCBr.Cl | 0.75 ± 0.02 | 2.38 ± 0.02 |
| C/C=C/C(Cl)=C/Br | -0.64 ± 0.02 | 2.74 ± 0.02 |
| CC=C=C=CBr.Cl | 1.09 ± 0.02 | 2.78 ± 0.02 |
| CC1C(Cl)=C1CBr | 0.82 ± 0.02 | 2.89 ± 0.09 |